Loss of methanol, calculated barrier (electronic energies, gas phase; closed-shell steps only)

barrier in kcal/mol
- COC(C)(Cl)CF → C/C(Cl)=C\F.CO: 80.2 ± 0.5
- CN/C(C)=C(\OC)C(C)N → CNC(C)=C=C(C)N.CO: 81.6 ± 0.7
- COC(C)/C(O)=C(/C)F → C=C(F)/C(O)=C\C.CO: 84.1 ± 0.6
- C#C[C@](C)(OC)[C@@H](O)OC → C#CC(C)(C=O)OC.CO: 47.4 ± 0.4
- C=C(C)[C@H](CBr)[C@H](C)NOC → C=C(C)C(CBr)C(C)=N.CO: 70.9 ± 0.8
- COC(C)(Cl)CF → C=C(Cl)CF.CO: 76.0 ± 0.5
- COCC(C)C(=O)OC → CO.COCC(C)=C=O: 81.0 ± 0.4
- C=C/N=C1\CNOC1(O)OC → C=C=NC1=C(O)ONC1.CO: 88.3 ± 0.8
- CO[C@H](Br)C[C@@H](C)N → CC(N)/C=C/Br.CO: 79.5 ± 0.6
- COC(=S)OC(C)C → CC1CC(=S)O1.CO: 98.6 ± 0.6
- COCCC(S)CO → C=CC(S)CO.CO: 71.2 ± 0.6
- COCC(C)C(=O)OC → C=C(C)C(=O)OC.CO: 62.8 ± 0.4